Isomers by computed energy, kcal/mol (electronic energies, gas phase; best shapes found; from a machine-learned potential)

| isomer | energy |
|---|---|
| c1cc[nH]c1 | 0.0 |
| C1=CCN=C1 | 14.8 ± 0.3 |
| C=C=CC=N | 42.7 ± 0.4 |

---

| isomer | energy |
|---|---|
| CC/C=C(\F)C(C#N)CC | 0.0 |
| CC/C=C(\F)C(=C=N)CC | 22.7 ± 0.7 |
| CC/C=C(\F)C1(CC)C=N1 | 41.1 ± 0.7 |

---

| isomer | energy |
|---|---|
| COCC(O)(O)CC=O | 0.0 |
| COCC(O)(O)/C=C\O | 6.4 ± 0.4 |
| COCC(O)(O)/C=C/O | 8.8 ± 0.4 |
| COC[C@]1(O)C[C@@H](O)O1 | 10.1 ± 0.4 |

---

| isomer | energy |
|---|---|
| CN1C(=O)[C@H](F)[C@@H]1S | 0.0 |
| CN(C=O)/C(S)=C/F | 4.0 ± 0.6 |
| C/N=C/C(F)C(=O)S | 4.2 ± 0.6 |
| C/N=C(\O)C(F)C=S | 10.6 ± 0.6 |
| CN(C=S)/C(O)=C/F | 13.1 ± 0.6 |
| CN1C(O)=C(F)C1S | 36.1 ± 0.6 |

---

| isomer | energy |
|---|---|
| COC(F)(F)C(C)=O | 0.0 |
| CC1(O)COC1(F)F | 5.1 ± 0.6 |
| CC1(C(O)(F)F)CO1 | 7.0 ± 0.6 |

---

| isomer | energy |
|---|---|
| O=CC1CNCO1 | 0.0 |
| C=NCC(=O)CO | 2.8 ± 0.5 |
| C=C(CO)OC=N | 5.9 ± 0.5 |
| O/C=C1\CNCO1 | 8.0 ± 0.5 |
| C=NC/C(O)=C\O | 13.4 ± 0.5 |
| [O-]/C=C1\C[NH2+]CO1 | 48.9 ± 0.5 |
| C=[NH+]C/C([O-])=C\O | 55.6 ± 2.1 |